Calculated reactions, lowest barriers found (electronic energies, gas phase; reactants and products apart; closed-shell steps only)

Reactions of C=NC/C(=N/C)C(C)N
→ C=NC/C(=N/[CH2-])C(C)[NH3+]: barrier 218 ± 3 kJ/mol   energy change 216 ± 3 kJ/mol  ([1,5] hydrogen shift)
→ C=NC[C@@]1(NC)N[C@@H]1C: barrier 288 ± 3 kJ/mol   energy change 51 ± 3 kJ/mol

Reactions of [BH3-][O+](CNC(C)=O)C(=O)OC
→ C=O.[BH3-][O+]([C]O)CNC(C)=O: barrier 457 ± 3 kJ/mol   energy change 287 ± 3 kJ/mol  (loss of formaldehyde)

Reactions of C/C(F)=C/SS.C/N=c1/ccoo1
→ C=C(F)[C@@H](SS)[C@]1(NC)C=COO1: barrier 143 ± 4 kJ/mol   energy change -14 ± 4 kJ/mol  (addition)
→ C=C(F)[C@@H](SS)[C@@]1(NC)C=COO1: barrier 159 ± 4 kJ/mol   energy change -26 ± 4 kJ/mol  (addition)
→ C=C(F)[C@@H](SS)[C@@H]1C/C(=N/C)OO1: barrier 166 ± 4 kJ/mol   energy change -68 ± 4 kJ/mol  (addition)
→ C=C(F)[C@@H](SS)[C@H]1COO/C1=N\C: barrier 171 ± 4 kJ/mol   energy change -59 ± 4 kJ/mol  (addition)

Reactions of CBC1=C(C)NO1.N=CC(N)Cl
→ C[BH-](/[NH+]=C/C(N)Cl)C(=O)C(C)=N: barrier 83 ± 4 kJ/mol   energy change -338 ± 4 kJ/mol

Reactions of C/C(=C\Br)NN.CC(C)C(=N)Cl
→ C/C(=C\Br)N(N)C(=N)C(C)C.Cl: barrier 131 ± 4 kJ/mol   energy change -9 ± 4 kJ/mol

Reactions of FC1=C=CCSS1
→ C#CC(F)=S.C=S: barrier 153 ± 2 kJ/mol   energy change 112 ± 2 kJ/mol  (retro-[4+2] cycloaddition)
→ FC#C/C=C\SS: barrier 230 ± 2 kJ/mol   energy change 55 ± 2 kJ/mol
→ FC(=S)/C=C/C=S: barrier 265 ± 2 kJ/mol   energy change -103 ± 2 kJ/mol

Reactions of COC(=C(C)C)C(C)(C)P
→ COC1(C(C)C)PC1(C)C: barrier 240 ± 9 kJ/mol   energy change -25 ± 3 kJ/mol
→ COC1C(C)(C)PC1(C)C: barrier 244 ± 9 kJ/mol   energy change -50 ± 3 kJ/mol
→ COC(=C(C)C)C(C)CP: barrier 394 ± 3 kJ/mol   energy change -13 ± 3 kJ/mol

Reactions of C[Si@@]1(F)N=C(F)C[C@]1(N)O
→ C[Si]1(F)N=C(F)CC1=O.N: barrier 190 ± 3 kJ/mol   energy change 51 ± 3 kJ/mol  (loss of ammonia)